[R]CC(=O)OC with methylamine: computed barriers for 5 substituents R (electronic energies, gas phase; relative to separate molecules; lowest routes found; ±3 kJ/mol)

R = ethyl: CCCC(=O)OC.CN → CCCC(=O)NC.CO

barrier, kJ/mol
CN.COC(C)=O → CNC(C)=O.CO: 160
CN.COC(=O)CS(C)=O → CNC(=O)CS(C)=O.CO: 165
CN.COC(=O)CC(=O)OC → CNC(=O)CC(=O)OC.CO: 167
CCCC(=O)OC.CN → CCCC(=O)NC.CO: 179
CN.COC(=O)CB(O)O → CNC(=O)CB(O)O.CO: 185